Calculated reactions, lowest barriers found (gas phase, electronic energies; reactants and products apart; closed-shell steps only)

reaction, barrier, reaction energy (kcal/mol)
CC(N)(N)COCN -> CC(=N)COCN.N | 57.9 ± 0.6 | 13.3 ± 0.6
CC(N)(N)COCN -> C=N.CC(N)(N)CO | 60.6 ± 0.6 | 18.4 ± 0.6
CC(N)(N)COCN -> CC(N)([NH3+])[CH-]OCN | 72.5 ± 0.6 | 63.5 ± 0.6
CC(N)(N)COCN -> C=O.CC(N)(N)CN | 73.3 ± 0.6 | 15.9 ± 0.6
CC(N)(N)COCN -> CC(=N)N.COCN | 78.4 ± 0.6 | 12.2 ± 0.6
C[C@](O)(Cl)[C@@H](O)CF -> CC(=O)C(O)CF.Cl | 31.1 ± 0.6 | 8.8 ± 0.6
C[C@](O)(Cl)[C@@H](O)CF -> C/C(O)=C(/O)CF.Cl | 38.2 ± 0.6 | 20.7 ± 0.6
C[C@](O)(Cl)[C@@H](O)CF -> C=C(Cl)C(O)CF.O | 79.4 ± 0.6 | 21.8 ± 0.6
C[C@](O)(Cl)[C@@H](O)CF -> C/C(Cl)=C(\O)CF.O | 80.8 ± 0.6 | 17.2 ± 0.6
F[C@H]1[C@H]2SP12 -> F/C=C/P=S | 28.6 ± 0.4 | -16.1 ± 0.4
F[C@H]1[C@H]2SP12 -> FC1PC1=S | 52.2 ± 2.0 | 21.9 ± 0.3
F[C@H]1[C@H]2SP12 -> F/C=C1/PS1 | 53.9 ± 0.3 | 0.2 ± 0.3
F[C@H]1[C@H]2SP12 -> FP1C=CS1 | 57.6 ± 0.3 | -33.7 ± 0.4
C/C=C(\CO)CCCl -> C=CC(=C)CCCl.O | 66.5 ± 0.6 | 8.9 ± 0.6
C/C=C(\CO)CCCl -> CCC(C=O)CCCl | 73.1 ± 0.6 | -9.4 ± 0.6
COC(C)C(O)(O)SC -> COC(C)C(=O)O.CS | 39.5 ± 0.6 | -0.4 ± 0.6
COC(C)C(O)(O)SC -> COC(C)C(=O)SC.O | 42.5 ± 0.6 | -1.0 ± 0.6
COC(C)C(O)(O)SC -> CO/C(C)=C(\O)SC.O | 63.4 ± 0.6 | 16.8 ± 0.6
COC(C)C(O)(O)SC -> CO/C(C)=C(/O)SC.O | 71.3 ± 0.6 | 19.9 ± 0.6
COC(C)C(O)(O)SC -> C=CC(O)(O)SC.CO | 72.2 ± 0.6 | 22.1 ± 0.6
O=C=C1C=NC1.n1no[nH]o[nH]1 -> O=C=C1CNC1n1nno[nH]o1 | 11.7 ± 0.8 | -19.4 ± 0.8
O=C=C1C=NC1.n1no[nH]o[nH]1 -> O=C(C1C=NC1)n1nno[nH]o1 | 28.2 ± 0.8 | -32.5 ± 0.8